Calculated relative energies of isomers, kJ/mol (gas phase, no zero-point energy; best shapes found; machine-learned potential, ±3 kJ/mol)

| isomer | energy |
|---|---|
| O=C(O)NOc1ccccc1 | 0 |
| N=C(O)OC1C=CC=CC1=O | 9 |
| OC(O)=NOc1ccccc1 | 37 |
| OC1=NO[C@H]2C=CC=C[C@@H]2O1 | 169 |